Calculated reactions, lowest barriers found (electronic energies, gas phase; products apart; closed-shell steps only)

Start: C=NC(C=N)(OC)C(=C)O

| product | barrier (kcal/mol) | reaction energy (kcal/mol) |
|---|---|---|
| C=N[C@@]1(OC)C(=C)O[C@H]1N | 34.8 ± 0.7 | +2.6 ± 0.7 |
| C=C(O)/C(C=N)=N\C.C=O | 45.4 ± 0.7 | +4.4 ± 0.7 |
| C=N/C(C=N)=C(\C)O.C=O | 51.2 ± 0.7 | +4.2 ± 0.7 |
| C=NC(C=N)(OC)C(C)=O | 60.6 ± 0.7 | -11.4 ± 0.7 |

Start: O=C1COOC12CCN2

| product | barrier (kcal/mol) | reaction energy (kcal/mol) |
|---|---|---|
| C=O.O=C1CCN1.[C-]#[O+] | 13.1 ± 0.7 | -51.2 ± 0.7 |
| O=C(COO)C1=NCC1 | 53.0 ± 0.7 | +13.8 ± 0.6 |
| O=CC(=O)C1(O)CCN1 | 70.8 ± 0.7 | -54.0 ± 0.7 |

Start: OCCCOCBr

| product | barrier (kcal/mol) | reaction energy (kcal/mol) |
|---|---|---|
| C=CCOCBr.O | 75.4 ± 0.5 | +12.7 ± 0.5 |
| CCCO.O=CBr | 85.4 ± 0.5 | +2.6 ± 0.5 |
| C=O.CCOCBr | 95.2 ± 0.5 | +18.2 ± 0.5 |
| CC(O)COCBr | 109.7 ± 0.5 | -4.4 ± 0.5 |

Start: CC(Br)(CCO)C(F)=S

| product | barrier (kcal/mol) | reaction energy (kcal/mol) |
|---|---|---|
| C[C@@]1(Br)CCO[C@]1(F)S | 29.6 ± 0.7 | -12.4 ± 0.6 |
| CC1(Br)CCOC1=S.F | 42.0 ± 0.6 | -9.5 ± 0.6 |
| C=CC(C)(Br)C(F)=S.O | 65.1 ± 0.6 | +12.2 ± 0.6 |
| OCCC(CBr)C(F)=S | 71.0 ± 0.6 | -0.2 ± 0.6 |

Start: CCCN(C)/C=C\F

| product | barrier (kcal/mol) | reaction energy (kcal/mol) |
|---|---|---|
| C=[N+]([CH-]CF)CCC | 49.9 ± 0.6 | +21.4 ± 0.6 |
| C/N=C/CF.C=CC | 56.9 ± 0.6 | +13.8 ± 0.6 |
| C/N=C\CF.C=CC | 63.1 ± 0.6 | +17.5 ± 0.6 |
| C=[N+](C)[CH-]C(F)CC | 77.2 ± 0.6 | +20.0 ± 0.6 |
| C=CC.CN/C=C\F | 77.8 ± 0.6 | +17.3 ± 0.6 |
| C=C.CN(C)/C=C\F | 83.3 ± 0.6 | +26.9 ± 0.6 |
| C=CF.CC/C=N/C | 84.2 ± 2.1 | +11.8 ± 0.6 |

Start: CCN[C@@H]1C[C@@H]2O[C@@]21C

| product | barrier (kcal/mol) | reaction energy (kcal/mol) |
|---|---|---|
| C=CO/C(C)=C\NCC | 55.8 ± 2.1 | -9.3 ± 0.6 |
| CCN1[C@@H]2C[C@H](O)[C@@]21C | 57.2 ± 0.7 | +2.8 ± 0.6 |
| C=C1[C@@H](O)C[C@H]1NCC | 66.1 ± 0.6 | -7.3 ± 0.6 |
| CCN[C@@H]1CC(=O)[C@@H]1C | 67.4 ± 2.1 | -25.0 ± 0.6 |
| CCN[C@@H]1C=C[C@]1(C)O | 68.9 ± 0.6 | -10.6 ± 0.6 |